Computed activation energies (electronic energies, gas phase; relative to separate molecules; closed-shell steps only; from a machine-learned potential)

COC(O)[S:4][F:5].Cl[C-:1]1[CH:2]2O[S+:3]12>>CO[C@@H](O)[S:4][C@:1]1(Cl)[C@H:2]([F:5])O[S:3]1
broken C2–S3, S4–F5; formed C1–S4, C2–F5
activation energy 1.98 ± 0.04 eV

COC(SF)[OH:4].Cl[C-:1]1[CH:2]2O[S+:3]12>>CO[C@H](SF)[O:4][C@@H:2]1O[S:3][C@H:1]1Cl
broken C2–S3, O4–H5; formed C1–H5, C2–O4
activation energy 2.17 ± 0.03 eV

* * *

C[C@@H:4]1C(=[CH2:1])C=N[C@@H:2]1[CH3:3]>>C/[CH:4]=C(/C=N\[CH:2]=[CH2:3])[CH3:1]
broken C2–C4, C3–H5; formed C1–H5
activation energy 3.14 ± 0.03 eV

C[C@H:2]1N=CC(=[CH2:1])[C@H:3]1C>>C/[CH:2]=N/C=C1/[CH2:1][CH:3]1C
broken C2–C3; formed C1–C3
activation energy 3.17 ± 0.03 eV

C[C@@H]1[C:2](=[CH2:1])[CH:3]=N[C@@H:4]1C>>C[C@@H]1[C@@H:2]2[CH2:1][C@@H:3]2N=[C:4]1C
broken C4–H5; formed C1–C3, C2–H5
activation energy 3.79 ± 0.09 eV

C=C1C=N[C@H:1]([CH3:2])[C@@H:3]1C>>C=C(/C=N\[CH:1]=[CH2:2])[CH2:3]C
broken C1–C3, C2–H4; formed C3–H4
activation energy 4.65 ± 0.03 eV